Lowest calculated barriers found (gas phase, electronic energies; reactants and products apart; from a machine-learned potential)

reaction, reaction energy, barrier (kcal/mol)
C=N.C=[O+][O-]>>C1NCOO1  -60.8 ± 0.4  -5.2 ± 0.4
C=N.C=[O+][O-]>>N=CCOO  -57.5 ± 0.3  16.1 ± 0.4
C=[O+][O-].N=CB(O)O>>N=CB(O)OCOO  -45.3 ± 0.6  8.2 ± 0.6
C=[O+][O-].N=CB(O)O>>OB(O)C1COON1  -33.5 ± 0.6  10.6 ± 0.6
C=C(C)C=N.O=CO>>C=C(C)C(N)OC=O  -11.7 ± 0.6  7.2 ± 0.6
C=C(C)C=N.O=CO>>CC(C)(C=N)OC=O  -11.5 ± 0.6  36.6 ± 0.6
C=C(C)C=N.O=CO>>C=C(C)/C=N/C(O)O  -1.7 ± 0.6  37.9 ± 0.6
C=C(C)C=N.O=CO>>CC(C=N)COC=O  -9.9 ± 0.6  41.3 ± 0.6
C=C(C)C=N.O=CO>>C=C(C=N)CC(O)O  -2.8 ± 0.6  42.5 ± 0.6
CC#CC=N.O=CO>>C/C(=C\C=N)OC=O  -27.1 ± 0.6  31.1 ± 0.6
CC#CC=N.O=CO>>C/C=C(\C=N)OC=O  -24.0 ± 0.6  35.8 ± 0.6
CC#CC=N.O=CO>>C=C=C(C=N)C(O)O  -0.2 ± 0.6  39.3 ± 0.6
CC#CC=N.O=CO>>CC#C/C=N/C(O)O  -1.0 ± 0.6  39.6 ± 0.6
CC#CC=N.O=CO>>CC1=C=CNC(O)O1  18.2 ± 0.6  50.0 ± 0.6
CC#CC=N.O=CO>>CC(=C=C=N)OCO  7.2 ± 0.6  56.1 ± 0.6
N=CCC(=O)O.O=CO>>NC(CC(=O)O)OC=O  -16.6 ± 0.6  10.3 ± 0.6
N=CCC(=O)O.O=CO>>O=C(O)C/C=N\C(O)O  2.1 ± 0.6  41.9 ± 0.6
N=CCC(=O)O.O=CO>>N=CCC(=O)OC=O.O  13.8 ± 0.6  45.9 ± 0.6
N=CC1CO1.O=CO>>N[C@H](OC=O)[C@@H]1CO1  -16.2 ± 0.6  4.9 ± 0.6
N=CC1CO1.O=CO>>OC(O)N/C=C1\CO1  12.7 ± 0.6  53.0 ± 0.6
N=CS.O=CO>>NC(S)OC=O  -11.3 ± 0.4  9.3 ± 0.4
N=CS.O=CO>>OC(O)NC=S  -12.9 ± 0.4  12.6 ± 0.4
N=CS.O=CO>>N=CSC(O)O  -2.3 ± 0.4  30.9 ± 0.4
N=CS.O=CO>>OC(O)/N=C\S  -0.8 ± 0.4  38.9 ± 0.4
COC(=O)C=N.O=CO>>COC(=O)C(N)OC=O  -14.8 ± 0.6  10.3 ± 0.6
COC(=O)C=N.O=CO>>COC(=O)/C=N/C(O)O  2.1 ± 0.6  43.3 ± 0.6
COC(=O)C=N.O=CO>>CO/C(O)=C/NC(=O)O  -10.0 ± 0.6  62.0 ± 0.7
COC(=O)C=N.O=CO>>COC1=CNOC(O)O1  54.5 ± 0.6  66.3 ± 0.7
COC(=O)C=N.O=CO>>COC(=C=N)OC(O)O  45.1 ± 0.6  66.6 ± 0.6